Calculated reactions, lowest barriers found (electronic energies, gas phase; machine-learned potential, ±0.8 kcal/mol)

**CCN(C=N)/C=C(\C)C(=O)[SiH3]**
  CCN(C=N)/C=C(\C)C(O)=[SiH2]   barrier 54.8 kcal/mol   energy change 28.1 kcal/mol  ([1,3] hydrogen shift)